[R]C=COCC=C: computed barriers against R (gas phase, electronic energies; products apart; closed-shell steps only; lowest routes found; from a machine-learned potential)

R = chloro: C=CCO/C=C/Cl → C=C=C.O=CCCl

| R | barrier (kcal/mol) | reaction energy (kcal/mol) |
|---|---|---|
| amino | 57.0 ± 0.5 | +16.4 ± 0.5 |
| trifluoromethoxy | 57.9 ± 0.8 | +16.1 ± 0.8 |
| chloro | 58.0 ± 0.5 | +17.3 ± 0.5 |
| dimethylamino | 58.7 ± 0.6 | +18.1 ± 0.6 |
| tert-butyl | 59.1 ± 0.5 | +17.3 ± 0.4 |
| H | 59.7 ± 0.3 | +16.2 ± 0.3 |
| 2-thienyl | 59.9 ± 0.8 | +21.0 ± 0.8 |
| methylsulfonyl | 60.3 ± 0.8 | +20.4 ± 0.7 |
| silyl | 60.8 ± 0.5 | +19.2 ± 0.5 |
| trifluoromethyl | 60.9 ± 0.7 | +19.3 ± 0.7 |
| carboxy | 61.3 ± 0.4 | +23.7 ± 0.4 |